Easiest reactions found, calculated (gas phase, electronic energies; products apart; ±0.03 eV)

Reactions of C[C@H](CO[C@@H](N)C=S)[C@@H](C)N
* C[C@H](C=O)[C@@H](C)N.N/C=C/S, Ea = 1.57 eV   ΔE = 0.16 eV
* C[C@H](CO)[C@@H](C)N.[NH2+]=C=C[S-], Ea = 2.65 eV   ΔE = 1.81 eV
* C=C[C@H](C)CO[C@@H](N)C=S.N, Ea = 3.15 eV   ΔE = 0.71 eV  (loss of ammonia)